Calculated barriers for different R in [R]C=NC ([1,2] hydrogen shift) (gas phase, no zero-point energy; closed-shell steps only; lowest routes found)

R = 4-pyridyl: C/N=C\c1ccncc1 → C=[NH+][CH-]c1ccncc1

R,barrier / kcal/mol,reaction energy / kcal/mol
formyl,58.6 ± 0.3,+7.5 ± 0.4
cyano,65.0 ± 0.3,+21.4 ± 0.4
isopropenyl,67.2 ± 0.4,+22.9 ± 0.4
2-furyl,67.7 ± 0.6,+25.3 ± 0.6
4-pyridyl,67.8 ± 0.6,+21.9 ± 0.6
4-fluorophenyl,68.5 ± 0.7,+25.8 ± 0.7
4-chlorophenyl,68.5 ± 0.7,+24.6 ± 0.7
2-thienyl,68.8 ± 0.6,+25.6 ± 0.6
H,72.2 ± 0.2,+31.5 ± 0.3
fluoro,78.3 ± 0.3,+43.6 ± 0.3